Computed reactant, transition state and product (gas phase, electronic energies; ±3 kJ/mol)

CCOC(C)C(C)(N)N → CCOC(C)C(C)=N.N (loss of ammonia)

25
reactant, positions in Å
C 0.58 2.69 -1.05
C 0.39 2.25 0.39
O 0.62 0.86 0.56
C -0.52 0.05 0.26
C -1.42 -0.07 1.48
C 0.01 -1.29 -0.27
C 0.76 -2.06 0.80
N -1.14 -2.08 -0.69
N 0.85 -0.97 -1.43
H 0.41 3.76 -1.14
H 1.60 2.47 -1.38
H -0.11 2.17 -1.72
H 1.11 2.75 1.03
H -0.61 2.51 0.74
H -1.08 0.50 -0.57
H -2.24 -0.75 1.27
H -1.83 0.90 1.74
H -0.85 -0.44 2.33
H 1.21 -2.95 0.36
H 1.56 -1.44 1.22
H 0.10 -2.38 1.61
H -1.48 -1.72 -1.57
H -0.86 -3.04 -0.84
H 1.31 -1.81 -1.76
H 1.57 -0.32 -1.14

25
transition state, 230 kJ/mol above the reactant
C 0.63 2.70 -0.97
C 0.46 2.18 0.45
O 0.65 0.78 0.52
C -0.55 0.03 0.31
C -1.39 -0.06 1.56
C -0.16 -1.36 -0.21
C 0.70 -2.14 0.75
N -1.28 -1.99 -0.81
N 0.64 -1.06 -1.54
H 0.51 3.78 -1.00
H 1.62 2.45 -1.34
H -0.12 2.26 -1.63
H 1.22 2.62 1.10
H -0.52 2.46 0.85
H -1.14 0.49 -0.49
H -2.24 -0.71 1.38
H -1.76 0.92 1.86
H -0.80 -0.46 2.39
H 1.07 -3.04 0.26
H 1.54 -1.55 1.11
H 0.10 -2.45 1.60
H -0.37 -1.49 -1.94
H -1.23 -2.99 -0.66
H 1.41 -1.70 -1.67
H 0.96 -0.10 -1.66

25
product, 42 kJ/mol relative to the reactant
C 0.42 2.46 -0.96
C 0.32 2.03 0.49
O 0.42 0.61 0.64
C -0.82 -0.07 0.46
C -1.70 0.04 1.70
C -0.50 -1.52 0.17
C 0.60 -2.15 0.96
N -1.21 -2.09 -0.72
N 1.65 -0.93 -2.17
H 0.32 3.55 -1.02
H 1.38 2.18 -1.38
H -0.37 2.02 -1.56
H 1.14 2.44 1.07
H -0.61 2.39 0.94
H -1.35 0.33 -0.40
H -2.62 -0.51 1.54
H -1.95 1.07 1.93
H -1.19 -0.39 2.57
H 0.62 -3.23 0.79
H 1.55 -1.72 0.67
H 0.47 -1.96 2.03
H 0.70 -1.18 -2.43
H -0.94 -3.07 -0.80
H 2.05 -0.42 -2.94
H 1.56 -0.28 -1.39

Changing bonds at start, saddle and product (Å; atoms numbered as listed): C6-N9 1.47, 1.58, 3.23; N8-H22 1.01, 1.53, 2.73; N9-H22 2.45, 1.17, 1.01